Computed reactions, easiest found (gas phase, electronic energies; reactants and products apart)

reaction, reaction energy, barrier (kcal/mol)
C/N=C/C(=N)F.CSN=C(F)F>>CSN1N(C)C=C(F)NC1(F)F,-0.1 ± 0.9,34.0 ± 0.9
C1=CCC=C1.O/C=C\C1CC1>>O[C@@H]1[C@H](C2CC2)[C@@H]2C=C[C@H]1C2,-24.2 ± 0.4,23.8 ± 0.4
C1=CCC=C1.O/C=C\C1CC1>>O=C[C@@H](C1CC1)[C@@H]1C=CCC1,-25.9 ± 0.4,26.6 ± 0.4
C1=CCC=C1.O/C=C\C1CC1>>O[C@@H]1[C@H](C2CC2)[C@H]2C=C[C@@H]1C2,-24.5 ± 0.4,27.1 ± 0.4
C1=CCC=C1.O/C=C\C1CC1>>O/C=C\C1(C2CC=CC2)CC1,-19.9 ± 0.4,80.8 ± 0.5
C#CC(=C)C(=O)S>>C#CC(=C)C(O)=S,2.6 ± 0.5,32.1 ± 0.5
C#CC(=C)C(=O)S>>C=C=C=C.O=C=S,2.5 ± 0.5,43.6 ± 0.5
C#CC(=C)C(=O)S>>CC1=C=CSC1=O,15.9 ± 0.5,79.7 ± 0.5
C=CC(=S)N=S>>C=CC1=NSS1,-27.7 ± 2.1,7.2 ± 2.0
C=CC(=S)N=S>>[S-]C1=CC[S+]=N1,0.8 ± 2.1,19.6 ± 2.1
C=CC(=S)N=S>>C=CC12SN1S2,16.9 ± 2.0,21.0 ± 2.0
C=CC(=S)N=S>>C1SN=C2SC12,0.2 ± 2.0,23.9 ± 2.0
C=CC(=S)N=S>>C=C1S/C1=N/S,1.2 ± 2.0,41.5 ± 2.1
C=C(BC)[C@@H]1S[C@@]1(C)CC>>C=C(CC)S/C=C(\C)BC,2.1 ± 0.7,47.1 ± 0.7
C=C(BC)[C@@H]1S[C@@]1(C)CC>>C=C(BC)C(S)C(=C)CC,7.9 ± 0.7,57.3 ± 0.7
C=C(BC)[C@@H]1S[C@@]1(C)CC>>C=C(BC)C(S)/C(C)=C\C,8.5 ± 0.7,60.7 ± 0.7
Br.COC/C=C/O>>COCCC(O)Br,-22.4 ± 0.5,22.0 ± 0.5
Br.COC/C=C/O>>COCC(Br)CO,-19.7 ± 0.5,37.1 ± 0.5
CO[C@@H](O)[C@@H](O)C(=O)O>>COC=O.OC=C(O)O,31.0 ± 0.4,45.4 ± 0.4
CO[C@@H](O)[C@@H](O)C(=O)O>>CO.O=CC(O)C(=O)O,17.2 ± 0.4,49.3 ± 0.4
CO[C@@H](O)[C@@H](O)C(=O)O>>CO[C@@H](O)[C@H]1OC1(O)O,35.0 ± 0.4,59.8 ± 0.4
CO[C@@H](O)[C@@H](O)C(=O)O>>COC(O)C=O.O.[C-]#[O+],32.5 ± 0.4,61.8 ± 0.4
CO[C@@H](O)[C@@H](O)C(=O)O>>COC(O)C(O)=C(O)O,26.4 ± 0.4,85.7 ± 0.4
C#[N+][O-].O/C=C\Cl>>O[C@@H]1ON=C[C@@H]1Cl,-44.5 ± 0.5,15.9 ± 0.5
C#[N+][O-].O/C=C\Cl>>O[C@@H]1C=NO[C@@H]1Cl,-41.3 ± 0.5,18.4 ± 0.5
C#[N+][O-].O/C=C\Cl>>O/N=C\O/C=C\Cl,-20.4 ± 0.5,31.3 ± 0.5
C#[N+][O-].O/C=C\Cl>>O/C=C\O/N=C\Cl,-22.7 ± 0.5,67.6 ± 0.5
F[C@@H]1CN[C@H](/C=C\Br)S1>>FC(S)C/N=C\C=C/Br,15.1 ± 0.6,41.0 ± 0.6
F[C@@H]1CN[C@H](/C=C\Br)S1>>F.S=CC/N=C/C=C\Br,25.2 ± 0.7,42.5 ± 0.6
C=CO.O=C(O)C/C=C/O>>O=CCC(O)(O)C/C=C/O,-8.4 ± 0.4,25.3 ± 0.4
C=CO.O=C(O)C/C=C/O>>O=CCC(O)CCC(=O)O,-33.5 ± 0.4,28.6 ± 0.4
C=CO.O=C(O)C/C=C/O>>O=CCC(CO)CC(=O)O,-29.5 ± 0.4,35.5 ± 0.4
C=CO.O=C(O)C/C=C/O>>O=C(O)/C=C\C(O)CCO,-20.9 ± 0.4,37.5 ± 0.4
C=CO.O=C(O)C/C=C/O>>C=COC(=O)C/C=C/O.O,2.3 ± 0.4,43.4 ± 0.4
C[C@@H]1NCC2=C[C@@H]2O1>>C/C=N/CC1=CC1O,1.5 ± 0.6,52.1 ± 0.6
C[C@@H]1NCC2=C[C@@H]2O1>>C=COC1C=C1CN,8.7 ± 0.6,75.4 ± 0.6
C[C@@H]1NCC2=C[C@@H]2O1>>C[C@H]1O[C@H]2C[C@]23CN13,3.5 ± 0.6,76.2 ± 0.6
C[C@@H]1NCC2=C[C@@H]2O1>>C.C1=NCC2=CC2O1,10.7 ± 0.6,94.3 ± 0.6
C#[N+][O-].N#C/C=C/O>>O/C=C/c1ncno1,-54.9 ± 0.6,13.6 ± 0.6
C#[N+][O-].N#C/C=C/O>>N#C[C@@H]1C=NO[C@H]1O,-43.1 ± 0.6,15.2 ± 0.6
C#[N+][O-].N#C/C=C/O>>N#CC(C=O)/C=N\O,-33.4 ± 0.6,15.5 ± 0.6
C#[N+][O-].N#C/C=C/O>>N#C/C=C/O/C=N\O,-23.2 ± 0.6,30.2 ± 0.6
C#[N+][O-].N#C/C=C/O>>C=NO/C(C#N)=C\O,-21.3 ± 0.6,44.9 ± 0.6
C#[N+][O-].N#C/C=C/O>>N#C/C=C/O.[C-]#[N+]O,14.7 ± 0.6,47.6 ± 0.6
C#[N+][O-].N#C/C=C/O>>N=C=CC(O)C#[N+][O-],6.3 ± 0.6,52.2 ± 0.6